Ring closure (ring of 5), calculated (gas phase, electronic energies; closed-shell steps only; from a machine-learned potential)

barrier, reaction energy in kJ/mol
- CC1=C=CCCC1(F)OCN → C[C@@]12[C-]=CCC[C@]1(F)OC[NH2+]2: 96 ± 3, 66 ± 3
- CCC=C=C=C(C)B(C)N → CC/C=C1/[C-]=C(C)B(C)[NH2+]1: 223 ± 3, 201 ± 3
- C=CCC(C)C(=O)N=[N+]=[N-] → C=CCC(C)c1nnno1: 75 ± 3, 55 ± 3
- CS(=O)c1cnco1 → C[S+]1OC2[N-]C=C1O2: 232 ± 2, 228 ± 2
- CC(CBr)C(=O)N=[N+]=[N-] → CC(CBr)c1nnno1: 79 ± 3, 57 ± 3
- CC=C=C=NC(F)=C=O → C/C=C1/C#[N+]C(F)=C1[O-]: 100 ± 3, 12 ± 9